Calculated reaction path (gas phase, no zero-point energy; ±3 kJ/mol)

C=CC(CC1=C(F)CC1)SC → C=CC(CC(=C)C(=C)F)SC (ring opening)

Start (Å)
C 1.0 2.3 -0.7
C 1.2 1.0 -0.6
C 0.4 -0.1 -1.2
C -0.2 -1.1 -0.2
C -1.1 -0.4 0.8
C -1.1 -0.1 2.1
F -0.2 -0.4 3.1
C -2.3 0.7 2.2
C -2.4 0.4 0.6
S 1.3 -1.0 -2.5
C 2.7 -1.7 -1.6
H 1.6 3.0 -0.2
H 0.2 2.6 -1.4
H 1.9 0.7 0.1
H -0.5 0.4 -1.8
H 0.6 -1.6 0.4
H -0.8 -1.9 -0.7
H -2.2 1.8 2.4
H -3.1 0.3 2.8
H -3.2 -0.1 0.3
H -2.3 1.3 0.0
H 2.3 -2.4 -0.9
H 3.3 -2.2 -2.3
H 3.3 -0.9 -1.1

Saddle point (Å), 154 kJ/mol above the start
C 1.2 2.2 -0.8
C 1.3 0.9 -0.6
C 0.4 -0.1 -1.2
C -0.3 -0.9 -0.2
C -1.2 -0.1 0.7
C -1.1 0.3 2.0
F 0.1 0.4 2.7
C -2.3 0.6 2.5
C -2.5 0.5 0.3
S 1.3 -1.2 -2.4
C 2.6 -1.9 -1.4
H 1.9 2.9 -0.3
H 0.5 2.6 -1.5
H 2.0 0.6 0.1
H -0.3 0.4 -1.9
H 0.4 -1.5 0.4
H -0.9 -1.7 -0.7
H -2.4 1.4 3.2
H -3.1 -0.1 2.5
H -3.2 -0.0 -0.3
H -2.6 1.6 0.4
H 2.1 -2.5 -0.6
H 3.1 -2.6 -2.1
H 3.2 -1.2 -1.0

Product (Å), -19 kJ/mol from the start
C 1.1 2.3 -1.0
C 1.2 1.0 -0.7
C 0.4 -0.1 -1.3
C -0.4 -0.9 -0.2
C -1.4 -0.0 0.5
C -1.1 0.4 1.9
F 0.2 0.4 2.2
C -1.9 0.6 2.9
C -2.5 0.4 -0.1
S 1.4 -1.2 -2.3
C 2.5 -1.9 -1.1
H 1.7 3.0 -0.5
H 0.4 2.6 -1.7
H 2.0 0.7 0.1
H -0.3 0.4 -2.0
H 0.3 -1.4 0.5
H -1.0 -1.7 -0.8
H -1.6 0.9 3.9
H -3.0 0.5 2.7
H -2.8 0.1 -1.1
H -3.2 1.1 0.4
H 2.0 -2.5 -0.4
H 3.1 -2.6 -1.7
H 3.2 -1.2 -0.7

Changing bonds at start, saddle and product (Å; atoms numbered as listed): C8–C9 1.57, 2.18, 3.03


C=C(C#N)C(C)(OC)[SiH2]C → CO[C@]1(C)[Si@@H](C)[C@]1(C)C#N

Start (Å)
C 0.2 -0.4 2.8
C -0.1 -0.6 1.5
C -0.4 -2.0 1.2
N -0.6 -3.1 0.9
C -0.2 0.3 0.4
C -0.3 1.8 0.9
O -1.4 -0.0 -0.3
C -1.7 0.6 -1.5
Si 1.4 0.2 -0.7
C 1.4 -1.5 -1.6
H 0.4 0.7 3.1
H 0.3 -1.1 3.5
H -1.2 1.9 1.5
H 0.6 2.1 1.4
H -0.4 2.5 0.0
H -1.9 1.7 -1.4
H -0.9 0.5 -2.3
H -2.6 0.2 -2.0
H 1.4 1.3 -1.7
H 2.5 0.3 0.2
H 2.2 -1.5 -2.3
H 1.5 -2.3 -0.9
H 0.5 -1.6 -2.2

Saddle point (Å), 209 kJ/mol above the start
C 1.0 -0.4 2.1
C -0.2 -0.6 1.3
C -0.7 -1.9 1.2
N -1.2 -2.9 1.1
C -0.4 0.4 0.3
C -0.6 1.8 0.8
O -1.5 -0.0 -0.5
C -1.7 0.8 -1.7
Si 1.3 0.2 -0.6
C 1.5 -1.6 -1.2
H 1.2 0.5 2.6
H 1.4 -1.3 2.6
H -1.6 1.9 1.3
H 0.2 2.1 1.5
H -0.5 2.6 0.0
H -2.1 1.8 -1.4
H -0.8 0.9 -2.3
H -2.5 0.3 -2.2
H 1.5 1.0 -1.9
H 1.9 -0.1 1.1
H 2.3 -1.7 -1.8
H 1.5 -2.3 -0.3
H 0.6 -1.9 -1.8

Product (Å), 22 kJ/mol from the start
C 0.0 -1.3 1.9
C -0.4 -1.1 0.5
C -1.6 -1.8 0.2
N -2.5 -2.5 -0.1
C -0.4 0.4 -0.1
C -0.1 1.5 0.9
O -1.6 0.6 -0.8
C -1.5 1.6 -1.8
Si 0.8 -0.7 -0.9
C 2.6 -0.7 -0.5
H -0.7 -0.8 2.7
H 0.1 -2.3 2.2
H -0.9 1.6 1.6
H 0.8 1.3 1.4
H 0.0 2.5 0.4
H -1.3 2.6 -1.5
H -0.7 1.2 -2.5
H -2.5 1.6 -2.3
H 0.4 -1.3 -2.2
H 1.0 -0.8 2.1
H 3.1 -0.1 -1.3
H 2.8 -0.2 0.5
H 3.0 -1.7 -0.4

Changing bonds at start, saddle and product (Å; atoms numbered as listed): Si9–H20 1.48, 1.86, 3.01; C1–H20 3.49, 1.28, 1.09; C2–Si9 2.79, 2.60, 1.88


C[BH-](C(C)C#N)[N+]12CC(Cl)C1C2 → CB([C@H](C)C#N)N1C[C@@H](Cl)[C@@H]1C

Start (Å)
Cl 2.7 -2.4 0.5
C 1.1 -2.0 1.3
C -0.0 -1.8 0.3
N -0.2 -0.4 0.7
C -0.4 -0.4 2.2
C 1.0 -0.6 1.7
H 1.0 -2.8 2.1
H 0.3 -1.9 -0.7
H -0.9 -2.4 0.5
H -1.0 -1.3 2.6
H -0.7 0.5 2.6
H 1.7 0.1 1.8
C -2.2 0.6 -0.4
B -0.7 0.8 -0.1
C 0.3 0.9 -1.5
C 1.7 1.1 -1.2
C -0.3 2.0 -2.3
N -0.7 2.9 -3.0
H -2.4 -0.3 -1.0
H -2.8 0.5 0.5
H -2.6 1.4 -1.0
H -0.4 1.8 0.6
H 0.1 -0.0 -2.1
H 2.3 1.3 -2.1
H 2.2 0.3 -0.7
H 1.9 2.0 -0.6

Saddle point (Å), 221 kJ/mol above the start
Cl 2.5 -3.1 1.1
C 1.0 -2.3 1.5
C 0.1 -2.1 0.2
N 0.4 -0.7 0.1
C -0.0 -0.0 2.0
C 1.1 -0.7 1.5
H 0.6 -2.7 2.3
H 0.4 -2.7 -0.6
H -1.0 -2.3 0.4
H -1.0 -0.5 2.1
H 0.1 0.9 2.5
H 2.1 -0.3 1.6
C -2.0 -0.0 -0.5
B -0.6 0.5 -0.3
C 0.1 1.3 -1.5
C 1.5 1.9 -1.2
C -0.8 2.4 -1.9
N -1.5 3.3 -2.2
H -2.0 -0.8 -1.4
H -2.5 -0.5 0.3
H -2.7 0.8 -0.8
H -0.6 1.2 0.8
H 0.2 0.6 -2.3
H 2.0 2.3 -2.0
H 2.2 1.0 -0.9
H 1.5 2.6 -0.3

Product (Å), -205 kJ/mol from the start
Cl 1.9 -2.8 1.9
C 0.4 -1.7 1.9
C -0.5 -2.0 0.7
N -0.1 -0.7 0.2
C -0.0 0.8 2.2
C 0.6 -0.3 1.4
H -0.0 -1.8 2.9
H -0.2 -2.9 0.1
H -1.6 -2.1 1.0
H -1.0 0.5 2.4
H 0.5 0.9 3.1
H 1.7 -0.1 1.2
C -1.3 -0.9 -2.1
B -0.4 -0.1 -1.1
C 0.2 1.3 -1.5
C 1.6 1.6 -1.2
C -0.7 2.4 -0.9
N -1.3 3.2 -0.4
H -0.8 -1.1 -3.0
H -1.8 -1.8 -1.7
H -2.2 -0.2 -2.4
H -0.0 1.7 1.7
H 0.0 1.4 -2.6
H 2.0 2.5 -1.6
H 2.2 0.7 -1.5
H 1.8 1.7 -0.1

Bond lengths, start to saddle to product (Å; atoms in order): N4–C5 1.47, 2.07, 2.51; B14–H22 1.22, 1.26, 3.33; C5–H22 2.73, 1.88, 1.09